Easiest reactions found, calculated (electronic energies, gas phase; relative to the pair in contact; products in contact; machine-learned potential, ±2 kJ/mol)

Reactions of O=[N+]([O-])CBr.O=[N+]=O

| product | barrier (kJ/mol) | reaction energy (kJ/mol) | kind |
|---|---|---|---|
| N#[O+].O=[O+]N([O-])CBr | 187 | +152 | substitution at oxygen |
| O=[N+]([O-])O.O=[N+]=CBr | 252 | +54 |  |

Reactions of Fc1ccc(CBr)cc1.O=[N+]=O

| product | barrier (kJ/mol) | reaction energy (kJ/mol) | kind |
|---|---|---|---|
| O=[N+]1O[C@@]2(F)C=C[C@]1(CBr)C=C2 | 40 | +30 | [4+2] cycloaddition |
| O=[N+]([O-])Br.[CH2+]c1ccc(F)cc1 | 50 | +7 | halogen transfer |
| O=[N+]1O[C@H]2C=C(CBr)[C@@H]1C=C2F | 74 | +36 | [4+2] cycloaddition |

Reactions of CS(=O)CBr.O=[N+]=O

| product | barrier (kJ/mol) | reaction energy (kJ/mol) | kind |
|---|---|---|---|
| C[S+]1CO1.O=[N+]([O-])Br | 65 | -45 |  |
| C/[S+]=C\Br.O=[N+]([O-])O | 90 | -138 |  |
| C=[S+]CBr.O=[N+]([O-])O | 91 | -101 |  |